Computed reactions and barriers (gas phase, electronic energies; products apart, ions in contact; ±3 kJ/mol)

CC1=C[C:1](N)(S)[O:2]1>>CC(/C=[C:1](/N)S)=[O:2]
broken C1–O2
barrier 37 kJ/mol; ΔE = -130 kJ/mol

ClCC[C:1](c1ccco1)([OH:2])[NH2:3]>>ClCC[C:1](c1ccco1)=[O:2].[NH3:3]
broken C1–N3, O2–H4; formed N3–H4
barrier 182 kJ/mol; ΔE = +26 kJ/mol

ClCC[C:1](c1ccco1)([OH:2])[NH2:3]>>ClCC[C:1](c1ccco1)=[NH:3].[OH2:2]
broken C1–O2, N3–H4; formed O2–H4
barrier 220 kJ/mol; ΔE = +35 kJ/mol

NC(O)(c1ccco1)[CH2:1][CH2:2][Cl:3]>>NC(O)(c1ccco1)[CH:1]=[CH2:2].[ClH:3]
broken C1–H4, C2–Cl3; formed Cl3–H4
barrier 270 kJ/mol; ΔE = +86 kJ/mol

OC(c1ccco1)([NH2:1])[CH2:2][CH2:3][Cl:4]>>OC(c1ccco1)([NH3+:1])[CH:2]=[CH2:3].[Cl-:4]
broken C2–H5, C3–Cl4; formed N1–H5
barrier 277 kJ/mol; ΔE = +137 kJ/mol

N[C:1](CCCl)([OH:2])[c:3]1ccco1>>N[C:1](CCCl)=[O:2].c1co[cH:3]c1
broken C1–C3, O2–H4; formed C3–H4
barrier 293 kJ/mol; ΔE = +2 kJ/mol

N[C:1](O)(c1occ[cH:3]1)[CH2:2][CH2:4]Cl>>Cl[CH:4]=[CH2:2].N/[C:1](O)=C1/OC=C[CH2:3]1
broken C1–C2, C4–H5; formed C3–H5
barrier 296 kJ/mol; ΔE = +185 kJ/mol